Calculated reaction energies (gas phase, electronic energies; products apart)

From COC(=O)COC(=S)CCCO
1. COC(=O)COC1(S)CCCO1; ΔE = -2 ± 1 kcal/mol
2. COC(=O)CSC(=O)CCCO; ΔE = -16 ± 1 kcal/mol
3. COC(=O)CO/C(S)=C/CCO; ΔE = 16 ± 1 kcal/mol
4. COC(=O)CO.OCCC=C=S; ΔE = 30 ± 1 kcal/mol
5. CCCOC(=S)OCC(=O)OC; ΔE = -3 ± 1 kcal/mol
6. C=O.CCC(=S)OCC(=O)OC; ΔE = 18 ± 1 kcal/mol
7. C=O.O[C]COC(=S)CCCO; ΔE = 86 ± 1 kcal/mol
From C[C@@]1(Cl)O[C@]2(CF)N[C@@H]21
1. CC(=O)C1N=C1CF.Cl; ΔE = 4 ± 1 kcal/mol
2. CC1=CNC(Cl)(CF)O1; ΔE = -32 ± 1 kcal/mol
3. C/C(Cl)=C/NC(=O)CF; ΔE = -47 ± 1 kcal/mol
4. C[C@@H](Cl)O[C@@]1(CF)C=N1; ΔE = 5 ± 1 kcal/mol
From CC(F)(Cl)N(O)S
1. CC(F)(Cl)N=S.O; ΔE = -6 ± 2 kcal/mol
2. C=C(F)N(O)S.Cl; ΔE = 24 ± 1 kcal/mol
3. CC(F)(Cl)N=O.S; ΔE = 17 ± 1 kcal/mol
4. ON(S)C(F)CCl; ΔE = 5 ± 1 kcal/mol